Isomers, calculated energies in kcal/mol (electronic energies, gas phase; best shapes found; ±0.6 kcal/mol)

C=C(N)C1=CNCC(C)N1C < C[C@@H]1CN[C@@H]2CC(N)=C2N1C < C=C([NH-])C1=[N+](C)C(C)CNC1
0, 17, 39

NC(O)/N=C/O < NN(C=O)CO < OCN1NC1O < O/C=[NH+]/[N-]CO
0, 16, 45, 59

CCC(C)(S)C(=N)N < CCC1(C)SC1(N)N < CCC(C)([S-])C(N)=[NH2+]
0, 9, 11

CC#C/C(Cl)=N/CC < C=C=C=C(Cl)NCC < CC=C=C(Cl)N1CC1
0, 15, 24

C[C@@H]1SC2=C(CSC2)[C@@H]1N < CC/C(N)=C1/CSCC1=S < C[C@@H]1S[C@H]2CSC[C@]23N[C@H]13 < CCSC1=C(C=N)CSC1 < CC(C=N)SC1=CCSC1 < C=C[C@@H](N)[C@@H]1CSCC1=S ≈ C=CC(N)C1=C(S)CSC1 < C/C=[S+]/[C-]1CSC/C1=C/N < CC1[SH+]C2=C(CSC2)[C-]1N
0, 3, 9, 12, 16, 20, 20, 47, 58

C[C@@H]1NC[C@](O)(Cl)O1 < CC(O)NCC(=O)Cl < C[C@@H]1N[C@H](Cl)[C@H](O)O1
0, 1, 6

C[C@@H]1OCC[C@@]1(C)CN < C=CC(C)(CN)CCO < C[C@@H]1[C@H](O)C[C@@]1(C)CN < C[C@@H]1NC[C@@]1(C)CCO < C[C@@H]1NC[C@]1(C)CCO
0, 11, 12, 18, 19

C=NCNC(=O)O < O=C1NCN1CO < O=C1CN(O)CN1 < OC1=NCN(O)C1 < CC(=O)NCN=O < C=C(O)NCN=O
0, 14, 34, 44, 47, 71

O=CC(=O)/C(Cl)=C\CS < C=CC(O)(Cl)C(=O)C=S < C=C[C@@]1(Cl)O[C@@H](S)C1=O < C=C[C@@]1(Cl)O[C@H]2S[C@]21O
0, 3, 9, 25

NOC1(O)C=CC1=O < NO[C@@]12O[C@@H]1CC2=O < C=COC(=C=O)ON
0, 21, 29